Calculated start, saddle point and product (electronic energies, gas phase; ±1.8 kJ/mol)

C[SiH2]C(O)=C=S → C[SiH2]SC#CO ([1,3] shift of a group)

12
reactant, positions in Å
C 0.595 -1.587 0.273
Si 0.843 0.103 -0.455
C -0.660 1.172 -0.157
O -0.676 2.520 -0.491
C -1.747 0.579 0.292
S -2.971 -0.242 0.805
H -0.246 -2.091 -0.201
H 1.486 -2.196 0.123
H 0.397 -1.524 1.341
H 1.106 0.042 -1.907
H 1.982 0.813 0.173
H 0.214 2.863 -0.386

12
transition state, 135 kJ/mol above the reactant
C 0.560 -1.619 0.433
Si 0.080 -0.186 -0.635
C -0.737 1.864 0.142
O 0.107 2.846 0.278
C -1.494 0.903 0.009
S -2.375 -0.501 -0.260
H -0.002 -2.513 0.173
H 1.630 -1.807 0.330
H 0.353 -1.379 1.477
H -0.056 -0.399 -2.079
H 1.269 0.750 -0.508
H 0.988 2.494 0.054

12
product, 12 kJ/mol relative to the reactant
C 0.607 -2.552 -0.086
Si 0.511 -0.711 -0.308
C -0.995 2.769 0.112
O -0.952 4.033 -0.241
C -1.089 1.592 0.357
S -1.239 -0.050 0.742
H -0.283 -3.039 -0.482
H 1.473 -2.948 -0.615
H 0.703 -2.813 0.968
H 0.381 -0.338 -1.728
H 1.688 -0.030 0.262
H -0.485 4.536 0.432

Changing bonds at start, saddle and product (Å; atoms numbered as listed): Si2–C3 1.87, 2.34, 3.81; Si2–S6 4.03, 2.50, 2.15